[1,5] shift of a group, calculated (electronic energies, gas phase; closed-shell steps only)

reaction energy in kcal/mol
CCO/C(C#CCl)=C/N(C)O → CCOC(=C=C(O)Cl)/C=N/C: -46.1 ± 0.8
NC=C=C/N=N/CBr → C=N/N=C/C(Br)=C/N: -29.4 ± 0.6
O=NC1=COCC1=O → O=C/C(N=O)=C1\CO1: 35.3 ± 0.6
CC/C=C(/Cl)C1=C[SiH2]1 → C=C/C(Cl)=C1/[SiH2]C1C: 3.4 ± 0.6
CP/C(C)=C(/C)C=O → CO/C=C(/C)C(C)=P: 21.1 ± 0.6
C=C(C#CCOC)CC → C=C=C=C(CC)COC: 8.2 ± 0.4